Calculated relative energies of isomers, kcal/mol (gas phase, electronic energies; best shapes found; ±0.6 kcal/mol)

CCCC(=O)CC(=O)CCC#N < C=CCC(O)CC(=O)CCC#N < N#CCCC(=O)CC(O)C1CC1 < N#CCC[C@]1(O)C[C@H](C2CC2)O1 < N=C=CCC(=O)CC(O)C1CC1 < N=C1C[C@H]1C(=O)C[C@H](O)C1CC1
0.0, 14.3, 19.7, 31.9, 46.8, 57.6

ClCC1=CN=CC1Cl < Cl/C=C1\CN=CC1Cl < Cl[C@H]1[C@@H]2N=C[C@@H](Cl)[C@H]12 < [C-]#[N+]C/C(=C\Cl)CCl
0.0, 1.2, 9.1, 18.4

C=C1C(Cl)=C(C)C1F < C#C/C(Cl)=C(\C)CF < C=C=C(Cl)/C(C)=C\F < C=C=C=C(C)C(F)Cl
0.0, 12.4, 13.2, 16.7

CC#CCC(=O)CC(O)C=O < CC#C/C=C(\O)CC(O)C=O < CC#CCC1=C[C@H](O)[C@H](O)O1 < CC#CCC1(O)CC(O)=CO1
0.0, 2.8, 6.5, 6.7